Calculated reactions, lowest barriers found (electronic energies, gas phase; relative to separate molecules; products apart, ions in contact; closed-shell steps only; machine-learned potential)

CC[C@H]1SC(F)=CC(=O)[C@@H]1C
1. C/C=C/CC.O=C=CC(F)=S; Ea = 2.48 ± 0.03 eV   ΔE 1.71 ± 0.03 eV  (retro-[4+2] cycloaddition)
2. C/C=C/C(C)C(=O)CC(F)=S; Ea = 2.58 ± 0.03 eV   ΔE 0.75 ± 0.03 eV
3. C/C=C\CC.O=C=CC(F)=S; Ea = 2.74 ± 0.04 eV   ΔE 1.76 ± 0.03 eV  (retro-[4+2] cycloaddition)
4. CCC1SC(F)=CC(O)=C1C; Ea = 2.89 ± 0.03 eV   ΔE 0.52 ± 0.03 eV  ([1,3] hydrogen shift)
5. CC/C=C(\C)C(=O)CC(F)=S; Ea = 3.52 ± 0.03 eV   ΔE 0.64 ± 0.03 eV
6. C[C@@H]1[C@H]2CC[C@]1(O)C=C(F)S2; Ea = 3.61 ± 0.09 eV   ΔE 0.15 ± 0.03 eV
7. C/C=C(\CC)SC(F)C=C=O; Ea = 3.70 ± 0.09 eV   ΔE 1.32 ± 0.03 eV

---

C=C[C@](C)(CC)S[C@@H](C)N=N
1. C/C=C(\C)SC(C)N=N.C=C; Ea = 2.66 ± 0.03 eV   ΔE 1.06 ± 0.03 eV  (loss of ethylene)
2. C=CC(C)(CC)S/C(C)=N/N; Ea = 2.84 ± 0.03 eV   ΔE -0.31 ± 0.03 eV  ([1,3] hydrogen shift)
3. C=C.CC[C@@]1(C)N=N[C@H](C)S1; Ea = 4.33 ± 0.09 eV   ΔE -0.06 ± 0.03 eV  (loss of ethylene)

---

C[C@H]1N[C@@]12CC[C@@]2(C)Br
1. Br.CC1=CC[C@@]12N[C@@H]2C; Ea = 2.05 ± 0.03 eV   ΔE 1.15 ± 0.03 eV  (loss of hydrogen bromide)
2. C/C=[NH+]/[C-]1CCC1(C)Br; Ea = 2.07 ± 0.03 eV   ΔE 0.94 ± 0.03 eV  (ring opening)
3. C[C@H]1C(=N)CC[C@@]1(C)Br; Ea = 2.98 ± 0.09 eV   ΔE -1.60 ± 0.03 eV
4. C[C@H]1CC[C@@](C)(Br)C1=N; Ea = 3.21 ± 0.09 eV   ΔE -1.54 ± 0.03 eV
5. CC[C@@](C)(Br)C1=N[C@@H]1C; Ea = 3.96 ± 0.03 eV   ΔE 0.12 ± 0.03 eV
6. C[C@@H](Br)CCC1=N[C@@H]1C; Ea = 4.00 ± 0.03 eV   ΔE 0.11 ± 0.03 eV

---

BrOC1C=C1.C=C1CON1S
1. S[N+]1=C(COC2C=C2)CO1.[Br-]; Ea = 1.05 ± 0.09 eV   ΔE 0.61 ± 0.10 eV  (substitution at oxygen)

---

C=NN(C)C1=CCC(OC)C1
1. C#N.C/N=C1/CCC(OC)C1; Ea = 1.41 ± 0.04 eV   ΔE -0.85 ± 0.03 eV  (loss of hydrogen cyanide)
2. C#N.CNC1=CCC(OC)C1; Ea = 2.43 ± 0.03 eV   ΔE -0.76 ± 0.03 eV  (loss of hydrogen cyanide)
3. C=NN(C)[C@H]1C[C@H]2C[C@@H]1CO2; Ea = 3.22 ± 0.09 eV   ΔE -0.63 ± 0.03 eV

---

CC1(O)CNOC1=O
1. CC(=O)CN.O=C=O; Ea = 1.71 ± 0.09 eV   ΔE -2.00 ± 0.02 eV  (loss of carbon dioxide)
2. C[C@]12CNO[C@@]1(O)O2; Ea = 2.25 ± 0.02 eV   ΔE 1.20 ± 0.02 eV
3. C=N.CC1(O)OC1=O; Ea = 2.35 ± 0.02 eV   ΔE 0.71 ± 0.02 eV
4. CC(O)(C=N)C(=O)O; Ea = 2.55 ± 0.09 eV   ΔE -1.38 ± 0.02 eV
5. CC(=O)CNO.[C-]#[O+]; Ea = 2.67 ± 0.02 eV   ΔE 0.78 ± 0.02 eV  (loss of carbon monoxide)
6. Cc1c[nH]oc1=O.O; Ea = 3.15 ± 0.02 eV   ΔE 0.13 ± 0.02 eV  (loss of water)
7. C=C1CNOC1=O.O; Ea = 3.25 ± 0.02 eV   ΔE 0.72 ± 0.02 eV  (loss of water)